Reactions found by calculation (electronic energies, gas phase; relative to separate molecules)

reactant: C=C(OC)[CH:3]=[CH2:4].O[CH2:2]N=[CH2:1]
product: C=C(OC)[CH2:3][CH2:4][CH2:1]/N=[CH:2]/O
bonds: broken C2-H5; formed C1-C4, H5-C3
barrier: 27.4 ± 0.7 kcal/mol
reaction energy: -37.2 ± 0.7 kcal/mol

reactant: C=C[C:3](OC)=[CH2:2].C=N[CH2:1]O
product: C=C[C@:3](OC)([C@@H:1](O)N=C)[CH3:2]
bonds: broken C1-H4; formed C1-C3, H4-C2
barrier: 44.5 ± 2.1 kcal/mol
reaction energy: -21.1 ± 0.7 kcal/mol

reactant: C=C(OC)[CH:2]=[CH2:3].C=NC[OH:1]
product: C=NC[O:1][CH:2](C(=C)OC)[CH3:3]
bonds: broken O1-H4; formed O1-C2, H4-C3
barrier: 54.2 ± 0.7 kcal/mol
reaction energy: -16.1 ± 0.7 kcal/mol

reactant: C=C(OC)[CH:2]=[CH2:3].C=NC[OH:1]
product: C=NC[O:1][CH2:3][CH2:2]C(=C)OC
bonds: broken O1-H4; formed O1-C3, H4-C2
barrier: 58.2 ± 0.7 kcal/mol
reaction energy: -14.2 ± 0.7 kcal/mol